Retro-[4+2] cycloaddition, calculated barrier and reaction energy (gas phase, no zero-point energy; products apart; closed-shell steps only; ±0.6 kcal/mol)

(barrier, reaction energy; kcal/mol)
SC1COC(Br)=C=C1CCl | C=CS.O=C(Br)C#CCCl | 33 | 0
O[C@]12SN[C@H](C=C1F)C[C@@H]2Br | C=CBr.OC1=C(F)C=CNS1 | 64 | 43
NCC1=C=NCN=C1 | C#N.C=NC#CCN | 33 | 8
C=C1C=C=C(CS)CO1 | C#CC(=C)CS.C=C=O | 34 | 2
C/C=C1/CCOC=C1Cl | C=C.CC=C=C(Cl)C=O | 64 | 43
FC(=S)C1CSC=C=N1 | C=CC(F)=S.N#CC=S | 14 | -9
CPC1=C(C)CC=CO1 | C=CC=O.CC#CPC | 65 | 39
FC(=S)C1CSC=C=N1 | C#C/N=C\C(F)=S.C=S | 44 | 36
SC1COC(Br)=C=C1CCl | C=O.S/C=C(\C#CBr)CCl | 44 | 11
CC12C=C1ONC2 | C=N.CC1=CC1=O | 7 | -47